Isomers, calculated energies in kcal/mol (gas phase, electronic energies; best shapes found; ±0.6 kcal/mol)

| isomer | energy |
|---|---|
| C=C1OC(C)=NN1C | 0.0 |
| C=C1[N-][N+](C)=C(C)O1 | 21.4 |
| C=C1NN(C)C(=C)O1 | 23.1 |
| C/N=C(\C)OC1=NC1 | 30.6 |
| C=C1N[N+]([CH2-])=C(C)O1 | 56.9 |

---

| isomer | energy |
|---|---|
| C=NC(C)(S)C(N)=O | 0.0 |
| C/N=C(/S)C(=N)OC | 23.4 |
| C/N=C(\[S-])C(=[NH2+])OC | 25.4 |
| C=N/C(S)=C(\N)OC | 31.2 |
| C=NC(=S)C(N)OC | 33.2 |
| COC1(N)CN=C1S | 37.8 |

---

| isomer | energy |
|---|---|
| C=C(S)C(C)(F)C(C)=P | 0.0 |
| C=C1SC1(F)C(C)(C)P | 7.6 |
| C=C(S)[C@@]1(F)C[C@]1(C)P | 11.0 |

---

| isomer | energy |
|---|---|
| Cc1ccc(C(C)N=C=O)cc1 | 0.0 |
| Cc1ccc(C2CC(=O)N2)cc1 | 7.4 |
| Cc1ccc(C(=N)CC=O)cc1 | 16.1 |

---

| isomer | energy |
|---|---|
| CC1NC(=O)OC1=O | 0.0 |
| CC(N=C=O)C(=O)O | 9.1 |
| NC1CC(=O)OC1=O | 10.2 |
| O=C1CC(C(=O)O)N1 | 18.4 |
| O=C(O)C1CC(O)=N1 | 34.1 |
| O=C1O[C@@]2(O)C[C@@H]1N2 | 46.2 |
| O=C(O)C1C=C(O)N1 | 48.3 |
| C=C([O-])/[NH+]=C/C(=O)O | 52.9 |

---

| isomer | energy |
|---|---|
| C=CC(C)N=C=O | 0.0 |
| C=CC1CC(=O)N1 | 7.9 |
| C=C1NC=CCO1 | 18.8 |
| C=CC1CC(O)=N1 | 23.6 |
| C=CC(N)C=C=O | 25.1 |
| C[C@@H]1[C@H]2CC(=O)N12 | 26.9 |
| C=C/C=[NH+]/C(=C)[O-] | 37.2 |

---

| isomer | energy |
|---|---|
| CC(=O)N[C@@H]1NC(=O)[C@H]1S(C)(=O)=O | 0.0 |
| CC(=O)N[C@@H]1N=C(O)[C@H]1S(C)(=O)=O | 15.0 |
| CC(=O)[NH2+][C@@H]1N=C([O-])[C@H]1S(C)(=O)=O | 50.6 |

---

| isomer | energy |
|---|---|
| CC(=O)NC(C)N=C=O | 0.0 |
| CC(=O)NC1CC(=O)N1 | 6.9 |
| C/C(O)=N\C1CC(=O)N1 | 20.1 |
| CC(=O)NC(N)C=C=O | 22.0 |
| CC(=O)NC1CC(O)=N1 | 22.5 |

---

| isomer | energy |
|---|---|
| CN(C)C1OP(C)C1=O | 0.0 |
| CN(C)C1(C=O)OP1C | 9.1 |
| C=PC(=O)C(O)N(C)C | 19.9 |

---

| isomer | energy |
|---|---|
| O=C1NCCC1F | 0.0 |
| C=CCNC(=O)F | 5.2 |
| O=C=NCCCF | 8.6 |
| O=C1NCC1CF | 17.2 |
| OC1=NCC1CF | 33.5 |
| OC1=C(CF)CN1 | 47.9 |
| C=[NH+]/C([O-])=C/CF | 51.8 |
| C=[NH+]/C([O-])=C\CF | 58.1 |